Ring closure (ring of 4), calculated (gas phase, no zero-point energy; machine-learned potential, ±0.6 kcal/mol)

reaction energy in kcal/mol
O/C=N\C(F)=C(\F)Br>>O[C@@H]1N=C(F)[C@@]1(F)Br  4.3
CC(=S)C(=C\O)/C(=C/N)CCl>>CC(=S)C1=C(CCl)[C@@H](N)[C@@H]1O  19.0
CC(/C=C/P)=C(\N)Cl>>CC1=C[C@@H](P)[C@@]1(N)Cl  6.8
C=C(Cl)C(=C=O)C(=O)F>>O=C(F)C1=C(Cl)CC1=O  6.8
C=C(C)C(=C=NF)CC>>CCC1=C(C)C/C1=N\F  -11.2
CC(C)=C(C)C(=S)C=S>>CC1=C(C=S)SC1(C)C  -6.5